Easiest reactions found, calculated (electronic energies, gas phase; relative to separate molecules; ±2 kcal/mol)

O/N=C/CSS.SC1=CC=C=N1

| product | reaction energy (kcal/mol) | barrier (kcal/mol) | kind |
|---|---|---|---|
| O[N-][C@@H](CSS)[C@]1(S)C=CC#[N+]1 | -6 | 14 | addition |